Computed reactions, easiest found (gas phase, electronic energies; relative to separate molecules; products apart, ions in contact; closed-shell steps only; machine-learned potential)

Start: C=CC(=C)OC.N#CCN=C=N

| product | barrier (kcal/mol) | reaction energy (kcal/mol) |
|---|---|---|
| C=CC(C)(N=C=NCC#N)OC | 28.0 ± 0.9 | -15.2 ± 0.8 |
| C=C(CCC(=N)/N=C\C#N)OC | 33.3 ± 0.8 | -21.5 ± 0.8 |
| C=CC(CN(C#N)CC#N)OC | 43.9 ± 0.8 | -16.0 ± 0.8 |
| C=CC(=C)OC.N#CCNC#N | 52.0 ± 0.8 | -1.9 ± 0.8 |

Start: N=C=NCC(N)=O.O=[O+][O-]

| product | barrier (kcal/mol) | reaction energy (kcal/mol) |
|---|---|---|
| N=C=NC(OOO)C(N)=O | 20.2 ± 2.1 | -47.1 ± 0.7 |
| N=C=NCC(=O)NOOO | 33.8 ± 2.1 | -11.7 ± 0.7 |

Start: CNC1=C(N)CN1

| product | barrier (kcal/mol) | reaction energy (kcal/mol) |
|---|---|---|
| C=C(N)C(=N)NC | 26.4 ± 0.5 | -32.6 ± 0.5 |
| C[N-]C1=C(N)C[NH2+]1 | 63.4 ± 0.5 | 30.1 ± 0.5 |
| C/N=C1\NCC1N | 72.3 ± 0.5 | -15.1 ± 0.5 |

Start: CC(O)C(=O)S.OC1=[C-][O+]=C=C1P

| product | barrier (kcal/mol) | reaction energy (kcal/mol) |
|---|---|---|
| CC(O)C(=O)[S-].OC1=C=[O+]C=C1P | 0.7 ± 2.2 | -33.8 ± 2.2 |
| C[C@@H](O[C@@H]1O[C]C(P)=C1O)C(=O)S | 13.1 ± 2.2 | -73.8 ± 2.2 |

Start: C[C@@H]1CO[C@H](C)C(C)(C)O1

| product | barrier (kcal/mol) | reaction energy (kcal/mol) |
|---|---|---|
| C=CCOC(C)C(C)(C)O | 73.5 ± 0.4 | 13.9 ± 0.4 |
| C/C=C/OC(C)C(C)(C)O | 84.2 ± 0.4 | 8.9 ± 0.4 |
| CC(C)=C(C)OCC(C)O | 84.7 ± 0.4 | 11.9 ± 0.4 |
| CC(=O)C(C)(C)OC(C)C | 98.0 ± 2.0 | -1.9 ± 0.4 |
| C=COCC(C)OC(C)C | 113.8 ± 0.5 | 21.6 ± 0.4 |

Start: C=CN(C)C.N=C=NCCCl

| product | barrier (kcal/mol) | reaction energy (kcal/mol) |
|---|---|---|
| CC(N(C)C)N(C#N)CCCl | 15.4 ± 0.8 | -22.6 ± 0.8 |
| C/N=C/C/C(=N\CCCl)NC | 77.2 ± 2.2 | -27.2 ± 0.8 |

Start: CCSC(C)C(=N)C=O

| product | barrier (kcal/mol) | reaction energy (kcal/mol) |
|---|---|---|
| C/C=C(/N)C=O.CC=S | 43.3 ± 0.6 | 21.9 ± 0.6 |
| CCS[C@@H](C)C1=N[C@H]1O | 62.1 ± 2.1 | 29.1 ± 0.6 |
| CCSC(C)[C]N.[C-]#[O+] | 62.1 ± 0.7 | 35.1 ± 0.6 |
| C=CSCC.N=C=CO | 77.6 ± 0.6 | 52.2 ± 0.6 |
| CCSC(C)/C=N/C=O | 95.8 ± 2.1 | 1.4 ± 0.6 |
| CCSCC.N#CC=O | 100.8 ± 0.6 | 19.2 ± 0.6 |

Start: CS/C(Cl)=N\C1(C#N)CC1

| product | barrier (kcal/mol) | reaction energy (kcal/mol) |
|---|---|---|
| C=C/C(C#N)=N\C(Cl)SC | 57.3 ± 2.1 | -1.0 ± 0.7 |